Loss of ammonia, calculated barrier and reaction energy (gas phase, electronic energies; products apart; closed-shell steps only; machine-learned potential)

barrier, reaction energy in kJ/mol
CCC(NN)C(=N)Cl>>CCC(=N)C(=N)Cl.N  245 ± 2  -50 ± 2
C=CC(=C=C(N)O)C(=S)CN>>C=CC(=C=C=O)C(=S)CN.N  179 ± 3  63 ± 3
C=C(OCCO)N(C)N>>C=NC(=C)OCCO.N  301 ± 3  -38 ± 3
C=CN>>C#C.N  436 ± 1  141 ± 1
C[C@@H]1SCC[C@@H]1N>>CC1C=CCS1.N  291 ± 2  60 ± 2
COC#CSC(N)O>>COC#CSC=O.N  158 ± 2  24 ± 2
CP(C)C1(N)NCC=CO1>>CP(C)C1=NCC=CO1.N  260 ± 3  30 ± 3
C[C@@](O)(OC=O)[C@H](N)O>>CC(O)(C=O)OC=O.N  169 ± 3  64 ± 3
N[C@@]1(O)C[C@@H]1CCl>>N.O=C1CC1CCl  185 ± 2  97 ± 2
CN(N)C=S>>C=NC=S.N  353 ± 2  29 ± 1